Computed barriers and reaction energies (electronic energies, gas phase; products apart; machine-learned potential, ±0.7 kcal/mol)

C[C@H]1SC(=S)C=C[C@:1]1([NH2:2])[OH:3]>>CC1SC(=S)C=C[C:1]1=[O:3].[NH3:2]
broken C1-N2, O3-H4; formed N2-H4
barrier 39.3 kcal/mol, ΔE 8.5 kcal/mol

C[C@H]1SC(=S)C=C[C@:1]1([NH2:2])[OH:3]>>CC1SC(=S)C=C[C:1]1=[NH:2].[OH2:3]
broken C1-O3, N2-H4; formed O3-H4
barrier 53.9 kcal/mol, ΔE 11.1 kcal/mol

C[C@H:1]1SC(=S)C=C[C@:2]1(N)[OH:3]>>C[c:1]1sc(=S)cc[c:2]1N.[OH2:3]
broken C1-H4, C2-O3; formed O3-H4
barrier 56.4 kcal/mol, ΔE 2.0 kcal/mol

C[C@H]1SC(=S)[CH:1]=[CH:2][C@]1(N)[OH:3]>>C[C@H]1SC(=S)[CH2:1][C@H:2]2[C@]1(N)[O:3]2
broken O3-H4; formed C1-H4, C2-O3
barrier 75.4 kcal/mol, ΔE 15.9 kcal/mol